Computed reactant, transition state and product (gas phase, no zero-point energy; machine-learned potential, ±0.6 kcal/mol)

C/C=C(C)\C(C)=N\O → C=C/C(C)=C(/C)NO ([1,5] hydrogen shift)

19
reactant, positions in Å
C 1.2 1.8 -1.2
C -0.2 1.2 -1.2
C -0.7 0.2 -0.5
C -2.1 -0.3 -0.6
C 0.2 -0.6 0.5
C -0.2 -0.7 1.9
N 1.2 -1.2 -0.0
O 1.9 -1.8 1.0
H 1.7 1.5 -2.1
H 1.1 2.8 -1.1
H 1.8 1.4 -0.4
H -0.9 1.7 -1.9
H -2.6 0.3 -1.3
H -2.1 -1.3 -1.0
H -2.6 -0.3 0.4
H 0.6 -0.4 2.5
H -1.1 -0.1 2.1
H -0.4 -1.7 2.2
H 2.7 -2.2 0.5

19
transition state, 36.9 kcal/mol above the reactant
C 1.2 1.3 -1.5
C -0.1 1.3 -1.2
C -0.7 0.3 -0.4
C -2.2 0.2 -0.2
C 0.1 -0.6 0.3
C -0.4 -1.3 1.5
N 1.5 -0.5 0.1
O 2.2 -0.9 1.3
H 1.7 0.5 -2.1
H 1.6 2.3 -1.9
H 1.7 0.6 -0.4
H -0.8 2.1 -1.4
H -2.7 1.0 -0.9
H -2.6 -0.8 -0.5
H -2.5 0.5 0.8
H -0.2 -0.8 2.5
H -1.5 -1.5 1.5
H 0.1 -2.3 1.6
H 3.0 -1.2 0.9

19
product, 15.2 kcal/mol relative to the reactant
C 0.9 1.1 -2.1
C -0.1 1.3 -1.3
C -0.6 0.4 -0.3
C -2.1 0.3 -0.2
C 0.2 -0.4 0.5
C -0.3 -1.4 1.5
N 1.6 -0.4 0.3
O 2.2 -0.3 1.6
H 1.4 0.2 -2.2
H 1.2 1.9 -2.8
H 1.9 0.4 -0.1
H -0.6 2.3 -1.3
H -2.5 1.3 -0.2
H -2.6 -0.2 -1.0
H -2.5 -0.1 0.7
H -0.2 -1.0 2.5
H -1.3 -1.7 1.3
H 0.3 -2.3 1.5
H 2.8 -1.1 1.6

Changing bonds at start, saddle and product (Å; atoms numbered as listed): C1-H11 1.09, 1.42, 2.33; N7-H11 2.59, 1.27, 1.01


C=CO[C@@]1(Cl)C(=O)N[C@]1(C)Cl → C=COC1(Cl)C(=O)N=C1C.Cl (loss of hydrogen chloride)

18
reactant, positions in Å
C 2.8 -0.6 1.6
C 1.7 -0.9 0.9
O 1.0 0.0 0.2
C -0.0 -0.5 -0.6
Cl 0.6 -1.5 -2.0
C -1.2 -1.2 0.1
O -1.3 -2.2 0.8
N -2.0 -0.1 -0.2
C -1.0 0.6 -1.0
C -0.7 2.0 -0.4
Cl -1.5 0.8 -2.7
H 3.3 -1.4 2.1
H 3.2 0.4 1.5
H 1.2 -1.9 0.9
H -3.0 0.0 -0.1
H -0.5 2.0 0.6
H 0.1 2.5 -1.0
H -1.6 2.7 -0.6

18
transition state, 43.4 kcal/mol above the reactant
C 2.9 -0.9 1.9
C 1.7 -1.1 1.3
O 1.0 -0.0 0.7
C 0.1 -0.4 -0.3
Cl 0.9 -1.0 -1.7
C -1.2 -1.2 0.1
O -1.5 -2.2 0.5
N -1.9 0.0 -0.2
C -0.9 0.7 -0.6
C -0.7 2.1 -0.9
Cl -2.6 0.6 -2.8
H 3.4 -1.7 2.3
H 3.3 0.1 1.9
H 1.2 -2.1 1.2
H -2.9 0.2 -0.6
H -0.2 2.6 -0.0
H -0.1 2.2 -1.8
H -1.6 2.6 -1.1

18
product, 16.6 kcal/mol relative to the reactant
C 2.7 -0.8 2.4
C 1.7 -1.1 1.5
O 1.1 -0.0 0.8
C 0.4 -0.4 -0.3
Cl 1.5 -1.1 -1.6
C -0.9 -1.3 -0.1
O -1.2 -2.3 0.3
N -1.7 -0.2 -0.6
C -0.6 0.6 -0.8
C -0.5 1.9 -1.3
Cl -4.3 1.3 -1.6
H 3.1 -1.6 3.0
H 3.0 0.2 2.6
H 1.3 -2.0 1.3
H -3.4 0.6 -1.2
H 0.0 2.5 -0.6
H 0.2 1.9 -2.2
H -1.4 2.3 -1.5

Changing bonds at start, saddle and product (Å; atoms numbered as listed): N8-H15 1.01, 1.03, 1.94; C9-Cl11 1.78, 2.78, 3.88; Cl11-H15 3.14, 2.31, 1.30


C=C(S)C#COCO → C=C(S)C=C=O.C=O (loss of formaldehyde)

14
reactant, positions in Å
C -2.6 1.0 -0.9
C -1.3 1.0 -0.6
S -0.4 2.5 -0.5
C -0.6 -0.1 -0.3
C 0.1 -1.1 0.0
O 0.8 -2.1 0.3
C 2.2 -1.7 0.7
O 2.2 -1.0 1.9
H -3.2 1.9 -1.2
H -3.1 0.1 -1.0
H -1.4 3.4 -0.7
H 2.6 -1.2 -0.2
H 2.7 -2.7 0.9
H 1.9 -0.1 1.7

14
transition state, 24.9 kcal/mol above the reactant
C -2.1 1.5 0.8
C -1.5 0.5 0.1
S -2.3 -0.7 -0.9
C -0.0 0.3 0.1
C 1.2 0.7 0.2
O 2.4 0.7 0.2
C 2.6 -1.2 -0.5
O 1.5 -1.8 -0.1
H -3.1 1.6 0.7
H -1.5 2.1 1.4
H -3.5 -0.4 -0.5
H 3.5 -1.4 0.1
H 2.7 -0.8 -1.5
H 0.7 -1.0 -0.2

14
product, -18.0 kcal/mol relative to the reactant
C -2.0 1.6 0.4
C -1.7 0.4 -0.0
S -2.8 -0.7 -0.9
C -0.4 -0.3 0.0
C 0.7 0.5 0.0
O 1.6 1.2 -0.0
C 3.4 -1.4 -0.1
O 2.3 -1.8 0.1
H -3.0 2.0 0.3
H -1.3 2.1 1.0
H -4.0 -0.0 -0.6
H 4.3 -2.1 -0.2
H 3.6 -0.3 -0.3
H -0.2 -1.3 0.1

Changing bonds at start, saddle and product (Å; atoms numbered as listed): O6-C7 1.45, 2.01, 3.14; O8-H14 0.96, 1.15, 2.60; C4-H14 3.14, 1.51, 1.08